[R]COC with chloride (substitution at carbon): computed barriers for 8 substituents R (electronic energies, gas phase; relative to the pair in contact; products in contact; lowest routes found; ±0.02 eV)

R = dihydroxyboryl: COCB(O)O.[Cl-] → CCl.[O-]CB(O)O

| R | barrier (eV) | reaction energy (eV) |
|---|---|---|
| formyl | 1.83 | 1.49 |
| benzyl | 1.67 | 1.50 |
| 4-fluorophenyl | 1.60 | 1.37 |
| 2-furyl | 1.98 | 1.82 |
| cyanomethyl | 1.91 | 1.67 |
| methylsulfinyl | 1.82 | 1.45 |
| 4-pyridyl | 1.54 | 1.32 |
| dihydroxyboryl | 2.20 | 1.98 |